Calculated reaction path (electronic energies, gas phase; ±0.018 eV)

O=CC1=C2COC2CCC1 → O/C=C1/CCCC2OC=C12 ([1,5] hydrogen shift)

Reactant (Å):
O -1.325 -2.380 1.797
C -1.576 -1.814 0.754
C -0.985 -0.528 0.351
C 0.038 -0.007 1.033
C 1.137 -0.495 1.920
O 2.064 0.302 1.115
C 0.951 1.066 0.548
C 0.943 1.312 -0.957
C 0.041 0.332 -1.716
C -1.292 0.103 -0.983
H -2.273 -2.267 0.025
H 1.105 -0.137 2.950
H 1.354 -1.559 1.891
H 0.864 2.006 1.100
H 1.967 1.266 -1.324
H 0.582 2.326 -1.130
H 0.539 -0.633 -1.819
H -0.138 0.714 -2.720
H -1.935 -0.559 -1.565
H -1.827 1.049 -0.873

Transition state (Å), 1.62 eV above it:
O -0.532 -2.328 1.607
C -1.210 -1.771 0.667
C -1.107 -0.403 0.431
C -0.063 0.183 1.125
C 0.968 -0.379 1.920
O 1.974 0.433 1.312
C 0.920 1.144 0.558
C 0.985 1.211 -0.966
C -0.045 0.304 -1.664
C -1.391 0.214 -0.914
H -1.692 -2.417 -0.068
H 1.037 -0.533 2.991
H 0.514 -1.664 1.665
H 0.855 2.138 1.001
H 1.996 0.960 -1.287
H 0.805 2.244 -1.265
H 0.350 -0.711 -1.747
H -0.201 0.671 -2.679
H -2.091 -0.402 -1.477
H -1.838 1.205 -0.813

Product (Å), at +0.38 eV:
O -1.290 -2.307 1.979
C -1.556 -1.684 0.798
C -0.888 -0.619 0.339
C 0.253 -0.019 0.984
C 1.368 -0.220 1.715
O 2.056 0.931 1.358
C 0.888 1.250 0.500
C 1.135 1.240 -1.001
C 0.112 0.339 -1.743
C -1.188 0.079 -0.966
H -2.373 -2.145 0.264
H 1.807 -0.944 2.384
H -0.671 -1.762 2.474
H 0.447 2.174 0.868
H 2.143 0.863 -1.170
H 1.102 2.257 -1.390
H 0.572 -0.628 -1.949
H -0.125 0.788 -2.708
H -1.866 -0.526 -1.568
H -1.694 1.030 -0.772

Changing bonds at start, saddle and product (Å; atoms numbered as listed): C5–H13 1.09, 1.39, 2.67; O1–H13 2.80, 1.24, 0.96